Calculated reactions (gas phase, no zero-point energy; products apart; closed-shell steps only)

CBO/C(=N/C=[CH2:1])[OH:2] → CBOC(/N=C\[CH3:1])=[O:2] ([1,5] hydrogen shift): broken O2-H3; formed C1-H3; energy change -13 ± 1 kcal/mol, barrier 23 ± 1 kcal/mol

C=C/N=[C:1](\[OH:2])[O:3]BC → C=CN=[C:1]=[O:2].CB[OH:3] (fragmentation): broken C1-O3, O2-H4; formed O3-H4; energy change -2 ± 1 kcal/mol, barrier 45 ± 1 kcal/mol

C=CC(C)(C)/[C:1]([SiH3:2])=[CH:3]/[OH:4] → C=CC(C)(C)[C:1]#[CH:3].[SiH3:2][OH:4] (fragmentation): broken C1-Si2, C3-O4; formed Si2-O4; energy change 7 ± 1 kcal/mol, barrier 51 ± 1 kcal/mol

CO/C(C)=C1\C=[N:1][O:2][CH2:3]1 → CO/C(C)=C(\C=[NH:1])[CH:3]=[O:2] (rearrangement): broken N1-O2, C3-H4; formed N1-H4; energy change -28 ± 1 kcal/mol, barrier 55 ± 2 kcal/mol

CO/C(C)=C1/CO[N:2]=[CH:1]1 → CO/C(C)=C1/CO[NH:2][C:1]1 ([1,2] hydrogen shift): broken C1-H3; formed N2-H3; energy change 36 ± 1 kcal/mol, barrier 73 ± 1 kcal/mol

C=[C:1]=C(C)[C:2]1=C[NH:3]1 → C=[C:1]1C(C)=[C:2]1C=[NH:3] (rearrangement): broken C2-N3; formed C1-C2; energy change -36 ± 1 kcal/mol, barrier 18 ± 1 kcal/mol

C=[C:1]=C(C)C1=C[NH:2]1 → C=[CH:1]/C(C)=C1C=[N:2]/1 ([1,5] hydrogen shift): broken N2-H3; formed C1-H3; energy change -36 ± 1 kcal/mol, barrier 34 ± 1 kcal/mol

CC(=C=[CH2:1])C1=[CH:2]N1 → C/C(C#[CH:1])=C1\N[CH2:2]1 ([1,5] hydrogen shift): broken C1-H3; formed C2-H3; energy change -29 ± 1 kcal/mol, barrier 41 ± 1 kcal/mol

C=[C:1]=C(C)C1=C[NH:2]1 → C=[CH:1]/C(C)=C1C=[N:2]\1 ([1,5] hydrogen shift): broken N2-H3; formed C1-H3; energy change -36 ± 1 kcal/mol, barrier 70 ± 2 kcal/mol